Lowest calculated barriers found (gas phase, electronic energies; reactants and products apart; closed-shell steps only)

C=C=C1COC1(F)CC
- C=C=C1CO/C1=C\C.F: activation energy 53.5 ± 0.6 kcal/mol; energy change 18.1 ± 0.6 kcal/mol  (loss of hydrogen fluoride)
- CC#CCO/C(F)=C\C: activation energy 57.6 ± 0.6 kcal/mol; energy change 3.0 ± 0.6 kcal/mol
- CC#CCO/C(F)=C/C: activation energy 59.1 ± 0.6 kcal/mol; energy change 3.2 ± 0.6 kcal/mol
- C#CC1=C(CC)OC1.F: activation energy 60.8 ± 0.7 kcal/mol; energy change 19.0 ± 0.6 kcal/mol  (loss of hydrogen fluoride)
- C=C=C(CO)/C(F)=C/C: activation energy 64.0 ± 2.1 kcal/mol; energy change -3.6 ± 0.6 kcal/mol
- C=C=C=C.CCC(=O)F: activation energy 64.6 ± 0.7 kcal/mol; energy change 2.0 ± 0.7 kcal/mol  (retro-[2+2] cycloaddition)
- C=C=C=C(F)CC.C=O: activation energy 72.2 ± 2.1 kcal/mol; energy change 27.8 ± 0.7 kcal/mol  (retro-[2+2] cycloaddition)

C/C=N/C1ON=C1C
- C/C=N/C=C(\C)N=O: activation energy 29.2 ± 0.6 kcal/mol; energy change 0.8 ± 0.6 kcal/mol  (ring opening)
- C/C=N/C=O.CC#N: activation energy 37.8 ± 2.1 kcal/mol; energy change -42.7 ± 0.6 kcal/mol  (retro-[2+2] cycloaddition)
- CC#N.CC1=CON1: activation energy 58.7 ± 0.6 kcal/mol; energy change 18.9 ± 0.6 kcal/mol
- C/C=N/C=O.C=C=N: activation energy 71.5 ± 0.6 kcal/mol; energy change -14.8 ± 0.6 kcal/mol

CC1=COC(CCl)NC1
- C/C(=C/O)C/N=C/CCl: activation energy 48.6 ± 0.6 kcal/mol; energy change 9.8 ± 0.6 kcal/mol
- CC(C=O)C/N=C/CCl: activation energy 53.8 ± 0.6 kcal/mol; energy change 5.0 ± 0.6 kcal/mol
- CC(C=O)C/N=C\CCl: activation energy 55.4 ± 0.7 kcal/mol; energy change 8.0 ± 0.6 kcal/mol
- C=C1NCC(C)=CO1.Cl: activation energy 68.3 ± 0.6 kcal/mol; energy change 17.4 ± 0.6 kcal/mol  (loss of hydrogen chloride)

CC1N=C=C(O)N1
- CC1N=CC(=O)N1: activation energy 17.5 ± 0.5 kcal/mol; energy change -62.3 ± 0.5 kcal/mol  ([1,3] hydrogen shift)
- [C-]#[N+]C(C)/N=C/O: activation energy 67.6 ± 0.5 kcal/mol; energy change -28.9 ± 0.5 kcal/mol
- C=CNC(O)C#N: activation energy 67.9 ± 0.6 kcal/mol; energy change -31.4 ± 0.5 kcal/mol

C/C=C(N=N)/C(F)=C(/C)F
- C=CC(=N\N)/C(F)=C(/C)F: activation energy 26.9 ± 0.7 kcal/mol; energy change -3.3 ± 0.7 kcal/mol  ([1,5] hydrogen shift)
- C/C(F)=C(\F)C1=NNC1C: activation energy 38.8 ± 0.7 kcal/mol; energy change 2.4 ± 0.7 kcal/mol  (ring closure (ring of 4))
- C/C(F)=C(\F)C1=NNCC1: activation energy 63.4 ± 0.7 kcal/mol; energy change -21.2 ± 0.7 kcal/mol
- C=C=C(F)/C(=C/C)N=N.F: activation energy 78.2 ± 0.7 kcal/mol; energy change 29.4 ± 0.7 kcal/mol  (loss of hydrogen fluoride)
- C=C/C(N=N)=C(\F)C(C)F: activation energy 87.0 ± 0.8 kcal/mol; energy change 0.8 ± 0.7 kcal/mol  ([1,5] hydrogen shift)

CC/C(Cl)=C/[C@]1(C)N[C@]1(C)O
- CC/C(Cl)=C/C(C)(N)C(C)=O: activation energy 41.0 ± 0.8 kcal/mol; energy change -18.2 ± 0.8 kcal/mol
- CC/C(Cl)=C/C(C)/N=C(\C)O: activation energy 64.3 ± 0.8 kcal/mol; energy change -19.9 ± 0.8 kcal/mol
- CC/C(Cl)=C/C1(C)N=C1C.O: activation energy 65.2 ± 0.8 kcal/mol; energy change 19.0 ± 0.8 kcal/mol  (loss of water)
- CC/C(Cl)=C/C(C)/N=C(/C)O: activation energy 69.5 ± 0.8 kcal/mol; energy change -19.7 ± 0.8 kcal/mol
- C=C(Cl)CC.CC1=NC1(C)O: activation energy 102.8 ± 0.8 kcal/mol; energy change 27.5 ± 0.8 kcal/mol
- C.CC/C(Cl)=C/C1(C)N=C1O: activation energy 108.8 ± 0.8 kcal/mol; energy change 25.5 ± 0.8 kcal/mol  (loss of methane)

N=C1SCNNC1(N)S
- N[C@]12SCNN[C@@]1(N)S2: activation energy 21.4 ± 0.6 kcal/mol; energy change 6.5 ± 0.6 kcal/mol
- C=NNC(N)(S)C(=N)S: activation energy 42.6 ± 0.7 kcal/mol; energy change 13.0 ± 0.6 kcal/mol
- N#CC(N)(S)NNCS: activation energy 72.5 ± 0.6 kcal/mol; energy change 12.6 ± 0.6 kcal/mol

CCC(NC)C(CO)CO
- C=C(CO)C(CC)NC.O: activation energy 77.2 ± 0.7 kcal/mol; energy change 14.6 ± 0.7 kcal/mol  (loss of water)
- C/C=C/C(CO)CO.CN: activation energy 84.6 ± 0.7 kcal/mol; energy change 20.8 ± 0.7 kcal/mol  (loss of methylamine)
- C=O.CCC(CCO)NC: activation energy 97.0 ± 0.7 kcal/mol; energy change 20.1 ± 0.7 kcal/mol  (loss of formaldehyde)
- C/N=C/C(CO)CO.CC: activation energy 107.3 ± 0.7 kcal/mol; energy change 15.9 ± 0.7 kcal/mol  (loss of ethane)
- CC/C=N\C.OCCCO: activation energy 111.0 ± 0.7 kcal/mol; energy change 21.7 ± 0.7 kcal/mol

CCC1OCCC(F)=C1C
- C=C(F)/C(C)=C/CC.C=O: activation energy 51.7 ± 0.7 kcal/mol; energy change 32.2 ± 0.7 kcal/mol  (retro-[4+2] cycloaddition)
- C=C.CC1=COCCC1F: activation energy 65.4 ± 0.7 kcal/mol; energy change 25.2 ± 0.7 kcal/mol  (loss of ethylene)
- C/C=C\C(C)=C(\F)CCO: activation energy 72.0 ± 0.7 kcal/mol; energy change 15.3 ± 0.7 kcal/mol
- C=C/C(F)=C(/C)C(O)CC: activation energy 74.8 ± 0.7 kcal/mol; energy change 11.2 ± 0.7 kcal/mol
- CC.CC1=COCC=C1F: activation energy 85.4 ± 0.7 kcal/mol; energy change 25.2 ± 0.7 kcal/mol  (loss of ethane)
- CC[C@H]1O[C@H](C)C(F)=C1C: activation energy 143.5 ± 0.7 kcal/mol; energy change 1.9 ± 0.7 kcal/mol

C=C(C)C(N)=S.N/[NH+]=C(\[O-])[C]Cl
- C/C(C/[N+](N)=C(/[O-])[C]Cl)=C(\N)S: activation energy 26.3 ± 2.2 kcal/mol; energy change -5.0 ± 2.2 kcal/mol  (addition)

CNS[C@](O)(F)[C@@H](C)N
- CC(N)C(=O)F.CNS: activation energy 48.3 ± 0.6 kcal/mol; energy change 10.5 ± 0.6 kcal/mol
- CCN.CNSC(=O)F: activation energy 94.6 ± 0.6 kcal/mol; energy change 10.6 ± 0.6 kcal/mol

CCC(=O)C(C)(F)NC
- C=C(NC)C(=O)CC.F: activation energy 40.1 ± 0.6 kcal/mol; energy change 11.0 ± 0.6 kcal/mol  (loss of hydrogen fluoride)
- CCC(=O)/C(C)=N\C.F: activation energy 41.0 ± 0.6 kcal/mol; energy change 15.3 ± 0.6 kcal/mol  (loss of hydrogen fluoride)
- C=N.CC/C(O)=C(/C)F: activation energy 69.9 ± 0.6 kcal/mol; energy change 36.6 ± 0.6 kcal/mol
- C=C(F)C(=O)CC.CN: activation energy 73.3 ± 0.6 kcal/mol; energy change 26.8 ± 0.6 kcal/mol  (loss of methylamine)
- C.CCC(=O)/C(F)=N/C: activation energy 105.8 ± 0.7 kcal/mol; energy change 15.6 ± 0.6 kcal/mol  (loss of methane)